Isomers, calculated energies in eV (gas phase, no zero-point energy; best shapes found; ±0.03 eV)

isomer,energy
CC[C@]1(CCl)S[C@H]1F,0.00
CC[C@]1(CCl)S[C@@H]1F,0.01
CC[C@]1(CF)S[C@H]1Cl,0.08
CC/C(=C/Cl)C(F)S,0.23
CC/C=C(/Cl)C(F)S,0.27
FC(S)C1(CCl)CC1,0.38

isomer,energy
CC1=CC2(CO2)CSC1,0.00
C=C(/C=C(\C)C=S)CO,0.22
CC1CSCC2=C1OC2,0.30
CC1=C=C(CO)CSC1,1.03

isomer,energy
CC(O)C(C)(C)OC=N,0.00
CC(=O)C(C)(C)OCN,0.03
CC1ONCOC1(C)C,1.42
CC(C)(C)C1OCNO1,1.43
C=NOC(C)C(C)(C)O,1.50
C=C(C)C(C)ONCO,1.99
C=CC(C)(C)OCNO,2.23

isomer,energy
OB(O)C1C=CNC=C1,0.00
OB(O)[C@H]1[C@H]2C=NC[C@H]21,0.47
O[B-](O)=C1C=C[NH+]=CC1,0.80
O[B-](O)=C1C=C[NH2+]C=C1,1.51
OB(O)[C@H]1[C@H]2C=[NH+][CH-][C@H]21,1.83